Calculated relative energies of isomers, kcal/mol (electronic energies, gas phase; best shapes found; from a machine-learned potential, ±0.6 kcal/mol)

C=C(Cl)C(Cl)=C=CO  0
C#C/C(Cl)=C(/Cl)CO  4
C#C[C@]1(Cl)[C@H](Cl)[C@@H]1O  16
ClC1=C=COCC1Cl  22

CC(=N)CCCS  0
CC1CCCSN1  0
C/C=N/SCCC  10
CC1CCC[NH+]1[S-]  15
C=CCCCSN  16

CC(=O)OCOC(=O)OCCC#N  0
CC(=O)OCOC(=O)OCC=C=N  25
C=C(O)OCOC(=O)OCCC#N  28

CCC(=S)C(C)(C)CF  0
C/C=C(\S)CC(C)CF  1
C/C=C(\S)C(C)(C)CF  2
C/C(S)=C/C(C)(C)CF  3